Calculated reactions (gas phase, electronic energies; relative to separate molecules; closed-shell steps only)

**C/N=N/C1=CC(C)N1**
  C/C=C/C(=N)/N=N/C   activation energy 28.0 ± 0.6 kcal/mol  (ring opening)
  C/C=C\C(=N)/N=N/C   activation energy 33.7 ± 0.6 kcal/mol  (ring opening)
  C=N/N=C1\CC(C)N1   activation energy 60.2 ± 2.1 kcal/mol  ([1,5] hydrogen shift)
  C.C/N=N/C1=NC=C1   activation energy 86.6 ± 2.1 kcal/mol  (loss of methane)


**N#CC/C=C/CC(=O)OO**
  [NH+]#CC/C=C/C=C(\[O-])OO   activation energy 62.1 ± 0.8 kcal/mol  ([1,6] hydrogen shift)


**C=C[C@@H](C)[C@@](F)(C=C)C=N**
  C/C=C/CC/C=C(\F)C=N   activation energy 33.1 ± 0.7 kcal/mol  ([3,3] sigmatropic shift)
  C/C=C\CC/C=C(/F)C=N   activation energy 35.6 ± 0.7 kcal/mol  ([3,3] sigmatropic shift)
  C/C=C(\F)C=N.C=CC=C   activation energy 52.5 ± 0.7 kcal/mol  (loss of butadiene)
  C=C=C(C=N)C(C)C=C.F   activation energy 71.1 ± 0.7 kcal/mol  (loss of hydrogen fluoride)
  C=C[C@@H](C)[C@]1(F)C=NCC1   activation energy 86.4 ± 0.7 kcal/mol
  C=C[C@@H](C)[C@]1(F)C=N[C@H]1C   activation energy 87.3 ± 0.7 kcal/mol


**CC(CBr)(ON)C1=C[SiH2]1**
  CC(=C=C[SiH2]ON)CBr   activation energy 37.7 ± 0.7 kcal/mol
  C/C(CBr)=C1\C[SiH2]1.N=O   activation energy 47.8 ± 0.7 kcal/mol
  C[C@@]1(CBr)ON[C@]12C[SiH2]2   activation energy 67.6 ± 0.7 kcal/mol


**CCNNC(=S)C(=O)F**
  CC/[NH+]=N/C([S-])=C(\O)F   activation energy 32.0 ± 0.7 kcal/mol  ([1,4] hydrogen shift)
  CCN/N=C(\[S-])C#[O+].F   activation energy 33.4 ± 0.6 kcal/mol  (loss of hydrogen fluoride)
  CC=N.N=C(S)C(=O)F   activation energy 44.3 ± 0.6 kcal/mol
  CCN/N=C(/S)C(=O)F   activation energy 48.2 ± 0.7 kcal/mol  ([1,3] hydrogen shift)
  CCNSC(=N)C(=O)F   activation energy 71.5 ± 2.1 kcal/mol  ([1,3] shift of a group)


**CBSC.COC(N)(O)S**
  COC([NH3+])(O)S[BH-](C)SC   activation energy 22.7 ± 0.7 kcal/mol  (addition)
  COC(N)(S)OB(C)SC.[H][H]   activation energy 36.3 ± 0.7 kcal/mol